Computed barriers and reaction energies (electronic energies, gas phase; reactants and products apart; machine-learned potential, ±0.02 eV)

CC1=C(C)[NH:4][O:3][CH2:2][O:1]1 → CC(C(C)=[NH:4])=[O:1].[CH2:2]=[O:3] (retro-[4+2] cycloaddition): broken O1-C2, O3-N4; ΔE = -1.04 eV, activation energy 0.75 eV

---

FC1=[C:1]2[C]NC[CH:2]12 → FC1=[CH:2]CNC#[C:1]1 (ring opening): broken C1-C2; ΔE = -1.01 eV, activation energy 0.29 eV

F[C:1]1=C2[C]NC[CH:2]21 → F[C:1]C1=[CH:2]CN[C]1 (ring opening): broken C1-C2; ΔE = -0.01 eV, activation energy 0.85 eV

FC1=C2C1C[NH:2][C:1]2 → FC1=C2C1C[N:2]=[CH:1]2 ([1,2] hydrogen shift): broken N2-H3; formed C1-H3; ΔE = -1.33 eV, activation energy 1.81 eV

F[C:1]1=C2[C]N[CH2:2][CH:3]21 → F/[CH:1]=C1/[C]N[CH:2]=[CH:3]1 (rearrangement): broken C1-C3, C2-H4; formed C1-H4; ΔE = -2.61 eV, activation energy 2.46 eV

---

COC([O:2][CH2:1][OH:4])=[O:3].C[N+](=[CH2:5])[O-:6] → COC(=[O:2])[O:3][CH2:5]N(C)[OH:6].[CH2:1]=[O:4] (exchange): broken C1-O2, O4-H7; formed O3-C5, H7-O6; ΔE = 0.18 eV, activation energy 0.71 eV

CO[C:1](OC[OH:3])=[O:2].C[N+](=[CH2:4])[O-:5] → CO[C:1]1([OH:2])OC[O:3][CH2:4]N(C)[O:5]1 (two become one): broken O3-H6; formed C1-O5, O2-H6, O3-C4; ΔE = -0.19 eV, activation energy 1.38 eV

C[N+](=[CH2:3])[O-:4].C[O:2][C:1](=O)OCO → CN([CH2:3][O:2]C)[O:4][C:1](=O)OCO (two become one): broken C1-O2; formed C1-O4, O2-C3; ΔE = -0.45 eV, activation energy 1.74 eV

CO[C:2](=O)[O:1]CO.C[N+](=[CH2:3])[O-:4] → CO[C:2](=O)[O:4]N(C)[CH2:3][O:1]CO (two become one): broken O1-C2; formed O1-C3, C2-O4; ΔE = -0.31 eV, activation energy 1.82 eV